Calculated reaction path (electronic energies, gas phase; machine-learned potential, ±0.4 kcal/mol)

C[C+]1CCC(CCO)C1 → C[C@H]1CC[C@H]([C@H]2C[OH+]2)C1

Reactant (Å):
C 0.1 -0.7 -1.2
C 1.4 -0.0 -1.0
C 1.8 -0.2 0.4
C 3.1 0.1 1.0
C 0.6 -0.7 1.1
C -0.6 -0.6 0.2
C -1.3 0.8 0.4
C -2.6 0.9 -0.4
O -3.4 -0.3 -0.1
H -0.5 -0.2 -2.0
H 0.2 -1.8 -1.5
H 1.3 1.1 -1.1
H 2.2 -0.3 -1.7
H 3.7 0.8 0.4
H 3.0 0.3 2.0
H 3.6 -0.9 0.9
H 0.5 -0.3 2.1
H 0.9 -1.8 1.2
H -1.3 -1.3 0.3
H -0.7 1.6 0.1
H -1.6 0.9 1.4
H -3.1 1.8 -0.2
H -2.4 0.9 -1.5
H -4.3 -0.2 -0.5

Transition state (Å), 27.3 kcal/mol above it:
C -0.1 -1.1 -1.3
C 1.2 -0.2 -1.1
C 1.2 0.1 0.4
C 2.4 0.7 1.0
C 0.5 -1.1 1.1
C -0.7 -1.1 0.1
C -1.2 0.3 0.4
C -1.9 1.2 -0.6
O -3.2 0.4 -0.3
H -0.7 -0.8 -2.1
H 0.2 -2.2 -1.5
H 1.2 0.6 -1.7
H 2.1 -0.8 -1.3
H 2.8 1.6 0.4
H 2.3 1.0 2.0
H 3.2 -0.0 0.9
H 0.2 -0.9 2.1
H 1.1 -2.0 1.0
H -1.5 -1.8 0.3
H 0.3 1.0 0.5
H -1.4 0.6 1.4
H -2.0 2.2 -0.3
H -1.6 1.0 -1.6
H -3.7 0.9 0.3

Product (Å), at 14.8 kcal/mol:
C -0.2 -1.1 -1.1
C 1.0 -0.2 -1.1
C 1.3 0.3 0.3
C 2.7 0.5 0.7
C 0.5 -0.7 1.2
C -0.8 -1.0 0.3
C -1.7 0.1 0.5
C -1.9 1.3 -0.4
O -2.9 0.2 -0.6
H -0.9 -0.8 -1.9
H 0.1 -2.1 -1.3
H 1.0 0.7 -1.8
H 1.9 -0.7 -1.5
H 3.2 1.2 0.1
H 2.8 0.8 1.7
H 3.2 -0.5 0.6
H 0.2 -0.3 2.2
H 1.0 -1.6 1.3
H -1.3 -1.9 0.6
H 0.8 1.3 0.4
H -2.2 0.2 1.5
H -2.3 2.2 -0.0
H -1.2 1.4 -1.3
H -3.7 0.5 -0.2

Bond lengths, start to saddle to product (Å; atoms in order): C7–H20 1.09, 1.70, 2.80; C3–H20 3.06, 1.17, 1.10; C7–O9 2.35, 2.05, 1.59